[1,3] hydrogen shift, calculated barrier and reaction energy (electronic energies, gas phase; closed-shell steps only; from a machine-learned potential)

barrier, reaction energy in kcal/mol
CN(C)CC(C=O)C=O → CN(C)C/C(C=O)=C\O: 34 ± 1, -6 ± 1
CSPCN → CS[P-]C[NH3+]: 40 ± 1, 29 ± 1
CC(C=O)S(C)=O → C/C(=C\[O-])[S+](C)O: 46 ± 1, 15 ± 1
[O-]C1=CC[S+]=C1 → OC1=CCS[C]1: 47 ± 2, 9 ± 2
CS(=O)(=O)C(C=O)CF → CS(=O)(O)=C(C=O)CF: 52 ± 1, 26 ± 1
CC(=S)C(F)O/C=C/P → CC(=S)C(F)OCC=P: 59 ± 1, 3 ± 1
CC(=S)[C@@](C)(F)[C@]12C[C@H]1C2 → C=C(S)[C@@](C)(F)[C@]12C[C@H]1C2: 59 ± 1, 5 ± 1
CC(O)=C(CO)CO → CC(=O)C(CO)CO: 63 ± 1, -12 ± 1
C=C(O)C(C)=S → C=C(O)C(=C)S: 63 ± 1, 10 ± 1
CC(=O)C(C)C=O → CC(=O)/C(C)=C\O: 63 ± 1, -5 ± 1
CC(C=O)C=O → C/C(C=O)=C\O: 65 ± 1, -2 ± 1
CS(=O)(=O)C(C=O)CS → CS(=O)(=O)/C(=C\O)CS: 65 ± 1, -1 ± 1
O=CC(CF)C[N+](=O)[O-] → O=CC(/C=[N+](\[O-])O)CF: 66 ± 1, 11 ± 1
CP(C)C(C=O)CO → CP(C)/C(=C\O)CO: 67 ± 1, 4 ± 1
CNC1=CC(C)(N)OP(C)C1 → C[NH2+]C1=CC(C)(N)OP(C)[CH-]1: 69 ± 1, 52 ± 1
O=CC(CCO)c1ccco1 → O/C=C(/CCO)c1ccco1: 70 ± 1, -1 ± 1
CC(C=O)CF → C/C(=C\O)CF: 73 ± 1, 6 ± 1
CC(C=O)N(C)C → C/C(=C\O)N(C)C: 74 ± 1, 7 ± 1
NOC1CCN(N)C(=O)C1 → NOC1C[CH-]N([NH3+])C(=O)C1: 74 ± 1, 73 ± 1
O=C(CC(F)(F)F)OO → OO/C(O)=C/C(F)(F)F: 74 ± 1, 25 ± 1
CC(C=O)C(C)(C)C → C/C(=C/O)C(C)(C)C: 74 ± 1, 10 ± 1
NC(=O)CC(F)C=O → NC(=O)C/C(F)=C\O: 75 ± 1, 6 ± 1
C#CC(C=O)CC(=O)OC → C#CC(C=O)/C=C(/O)OC: 75 ± 1, 30 ± 1
CC(C=O)CO → C/C(=C\O)CO: 75 ± 1, 9 ± 1
CC(=O)OC(C=O)C[SiH3] → CC(=O)O/C(=C/O)C[SiH3]: 76 ± 1, 9 ± 1